Calculated reactions, lowest barriers found (electronic energies, gas phase; reactants and products apart; closed-shell steps only; from a machine-learned potential)

reactant: C=C1C2=NCOC1=NC2
product: C=NC12CN1C(=O)C2=C
barrier: 0.12 ± 0.03 eV
reaction energy: -2.40 ± 0.03 eV

reactant: BOC(N)CN1CC1
product: BO.N=CCN1CC1
barrier: 2.19 ± 0.02 eV
reaction energy: +0.77 ± 0.02 eV

reactant: CCO/N=C/NN
product: CCON/C=N/N
barrier: 2.20 ± 0.02 eV
reaction energy: +0.25 ± 0.02 eV

reactant: CCO/N=C/NN
product: C=C.NNCN=O
barrier: 2.96 ± 0.02 eV
reaction energy: +1.74 ± 0.02 eV

reactant: CCO/N=C/NN
product: C=C.NN/C=N/O
barrier: 3.10 ± 0.02 eV
reaction energy: +0.85 ± 0.02 eV

reactant: O=C(Cl)C(=C=S)C#CS
product: O=C(Cl)C1=C(S)C1=C=S
barrier: 1.81 ± 0.03 eV
reaction energy: +1.14 ± 0.03 eV

reactant: O=C(Cl)C(=C=S)C#CS
product: O=C(Cl)C(=C=S)C1=CS1
barrier: 1.84 ± 0.03 eV
reaction energy: +0.58 ± 0.03 eV

reactant: O=C(Cl)C(=C=S)C#CS
product: O=C(Cl)C1=C(C=S)C1=S
barrier: 1.84 ± 0.03 eV
reaction energy: +0.59 ± 0.03 eV

reactant: O=C(Cl)C(=C=S)C#CS
product: O=C=C1C(=S)/C1=C(\S)Cl
barrier: 2.46 ± 0.03 eV
reaction energy: +0.90 ± 0.03 eV

reactant: O=C(Cl)C(=C=S)C#CS
product: O=C(Cl)C12C(=S)C1=C2S
barrier: 2.91 ± 0.03 eV
reaction energy: +1.71 ± 0.03 eV

reactant: CC(C)=NO.N=C=NCF
product: CC(C)=NOC(=N)NCF
barrier: 1.59 ± 0.03 eV
reaction energy: -1.14 ± 0.03 eV

reactant: CC(C)=NO.N=C=NCF
product: CC(C)(N=O)C(=N)NCF
barrier: 1.76 ± 0.03 eV
reaction energy: -0.29 ± 0.03 eV

reactant: CC(C)=NO.N=C=NCF
product: CC(C)(N=O)/C(N)=N\CF
barrier: 1.78 ± 0.03 eV
reaction energy: -0.01 ± 0.03 eV

reactant: CC(C)=NO.N=C=NCF
product: CC(C)(NO)C(=N)/N=C\F
barrier: 2.01 ± 0.03 eV
reaction energy: -0.41 ± 0.03 eV

reactant: CC(C)=NO.N=C=NCF
product: CC(C)(N=O)N/C=N/CF
barrier: 2.46 ± 0.03 eV
reaction energy: -0.16 ± 0.03 eV

reactant: CCC[C@@H](Cl)[Si@@H](Cl)C(=N)C#N
product: CCC[C@@H](Cl)[Si@@H](Cl)N[C]C#N
barrier: 1.33 ± 0.03 eV
reaction energy: +0.74 ± 0.03 eV

reactant: CCC[C@@H](Cl)[Si@@H](Cl)C(=N)C#N
product: CCC[C@@H](Cl)[Si@@H](Cl)C#N.[C-]#[NH+]
barrier: 2.54 ± 0.03 eV
reaction energy: +0.63 ± 0.03 eV

reactant: CCC[C@@H](Cl)[Si@@H](Cl)C(=N)C#N
product: CCC[C@@H](Cl)[Si@]1(Cl)N[C]C1=N
barrier: 3.40 ± 0.09 eV
reaction energy: +1.26 ± 0.03 eV